Calculated reactions, lowest barriers found (gas phase, electronic energies; relative to separate molecules; products apart, ions in contact; closed-shell steps only)

Start: N#CCC([O-])C(F)(F)F
1. N#C[CH-]C(O)C(F)(F)F; ΔE = 7.5 ± 0.6 kcal/mol, barrier 30.5 ± 0.7 kcal/mol
2. FC(F)(F)C1CO1.[C-]#N; ΔE = 30.0 ± 0.6 kcal/mol, barrier 43.4 ± 0.6 kcal/mol
3. CC([O-])(C#N)C(F)(F)F; ΔE = -1.8 ± 0.6 kcal/mol, barrier 59.2 ± 0.6 kcal/mol
4. O=CCC(F)(F)F.[C-]#N; ΔE = 5.5 ± 0.6 kcal/mol, barrier 59.4 ± 0.6 kcal/mol
5. N#C/C=C(/[O-])C(F)(F)F.[H][H]; ΔE = 6.0 ± 0.6 kcal/mol, barrier 60.1 ± 0.6 kcal/mol
6. F.N#CCC([O-])=C(F)F; ΔE = 6.5 ± 0.6 kcal/mol, barrier 67.6 ± 0.7 kcal/mol

---

Start: C=C(F)C#N.CC(O)(F)[SiH3]
1. CC(F)=C=N[SiH2]C(C)(O)F; ΔE = -17.7 ± 0.7 kcal/mol, barrier 46.9 ± 0.8 kcal/mol
2. C=C(F)C(=N)OC(C)(F)[SiH3]; ΔE = -11.0 ± 0.7 kcal/mol, barrier 53.1 ± 0.7 kcal/mol
3. CC(F)([SiH3])OCC(F)=C=N; ΔE = 17.5 ± 0.7 kcal/mol, barrier 67.0 ± 0.7 kcal/mol

---

Start: CC/C(F)=N/C.CCC[S+]1[BH2-]S1
1. CC(F)C[S+]1[BH2-]S1.CC/C=N/C; ΔE = 8.9 ± 0.8 kcal/mol, barrier 93.0 ± 0.8 kcal/mol

---

Start: CC/C(=N/SC)C(C)F
1. C=S.CCC(=N)C(C)F; ΔE = 21.8 ± 0.6 kcal/mol, barrier 60.0 ± 0.6 kcal/mol
2. C.CC/C(N=S)=C(/C)F; ΔE = 31.3 ± 2.1 kcal/mol, barrier 79.2 ± 2.1 kcal/mol

---

Start: CC1=C(F)C(C#N)(CO)CN1
1. C=O.CC1NCC(C#N)=C1F; ΔE = 20.6 ± 0.8 kcal/mol, barrier 52.6 ± 0.8 kcal/mol
2. CC1=C(F)C2(CN1)COC2=N; ΔE = 10.6 ± 0.8 kcal/mol, barrier 80.7 ± 0.8 kcal/mol

---

Start: C=CNC=C=NC
1. C/N=C1/[CH-][NH+]=CC1; ΔE = -6.6 ± 0.5 kcal/mol, barrier 19.9 ± 0.5 kcal/mol
2. C/C=N/C=C=NC; ΔE = -8.2 ± 0.5 kcal/mol, barrier 60.4 ± 0.5 kcal/mol
3. C/N=C1/C=NCC1; ΔE = -35.2 ± 0.5 kcal/mol, barrier 67.1 ± 0.5 kcal/mol
4. C=CN=C.[C-]#[N+]C; ΔE = 9.6 ± 0.5 kcal/mol, barrier 69.2 ± 0.5 kcal/mol
5. C#C.C/N=C/C=N; ΔE = 20.7 ± 0.5 kcal/mol, barrier 70.3 ± 0.6 kcal/mol